Easiest reactions found, calculated (electronic energies, gas phase; reactants and products apart; closed-shell steps only; from a machine-learned potential)

Reactions of C=CO/C(C)=N/O

| product | reaction energy (kJ/mol) | barrier (kJ/mol) | kind |
|---|---|---|---|
| C=C1OC(C)N1O | 59 ± 2 | 290 ± 2 |  |
| C=C=NO.CC=O | 119 ± 2 | 300 ± 2 | loss of acetaldehyde |
| C[C@H]1O[C@@]1(C)N=O | 82 ± 2 | 320 ± 9 |  |

---

Reactions of CC(=S)ON.FC1=CCN1

| product | reaction energy (kJ/mol) | barrier (kJ/mol) | kind |
|---|---|---|---|
| C[C@](S)(ON)[C@@H]1CN=C1F | -100 ± 3 | 72 ± 3 | addition |
| C=C(ON)SC1(F)CCN1 | -67 ± 3 | 111 ± 3 | addition |
| CC(S)(ON)N1CC=C1F | -34 ± 3 | 111 ± 3 | addition |
| C[C@H](ON)S[C@]1(F)C=CN1 | -33 ± 3 | 144 ± 3 | addition |
| C[C@H](ON)S[C@H]1CN=C1F | -83 ± 3 | 144 ± 3 | addition |
| C[C@](S)(ON)[C@]1(F)C=CN1 | -40 ± 3 | 180 ± 3 | addition |